Isomers, calculated energies in kJ/mol (gas phase, electronic energies; best shapes found; ±2 kJ/mol)

C=CNC(=C=S)CC  0
CCC#CSCC=N  17
CCC1[C]SCC1=N  52
CC[C-]1C2N=CC[S+]12  105